Lowest calculated barriers found (gas phase, electronic energies; products apart; from a machine-learned potential)

Reactions of CPCC(=S)/C(O)=N/S
1. CPCC1(S)C(=O)N1S; Ea = 162 ± 3 kJ/mol, reaction energy +132 ± 3 kJ/mol
2. C=C(S)/C(O)=N/S.C=P; Ea = 204 ± 3 kJ/mol, reaction energy +158 ± 3 kJ/mol
3. CPCC(=S)/C(O)=[NH+]/[S-]; Ea = 218 ± 3 kJ/mol, reaction energy -2 ± 3 kJ/mol
4. CPCC(=S)C#[N+][S-].O; Ea = 221 ± 3 kJ/mol, reaction energy +124 ± 3 kJ/mol
5. CP/C=C(S)/C(O)=N/S; Ea = 276 ± 3 kJ/mol, reaction energy +25 ± 3 kJ/mol
Reactions of CC(=N)SN=C=S
1. CC(=S)NSC#N; Ea = 159 ± 2 kJ/mol, reaction energy +11 ± 2 kJ/mol
2. CSC(=N)N=C=S; Ea = 268 ± 2 kJ/mol, reaction energy -32 ± 2 kJ/mol
3. CC(=N)SSC#N; Ea = 271 ± 2 kJ/mol, reaction energy -23 ± 2 kJ/mol
4. N=C1CC(S)=NS1; Ea = 333 ± 2 kJ/mol, reaction energy -17 ± 2 kJ/mol
Reactions of C=C(C)C(Cl)C(O)=C=C(C)O
1. C=C(C)C(Cl)C#CC(C)=O.O; Ea = 166 ± 3 kJ/mol, reaction energy +31 ± 3 kJ/mol
2. CC(C)=CCl.CC(O)=C=C=O; Ea = 190 ± 3 kJ/mol, reaction energy +13 ± 3 kJ/mol
3. C/C(O)=C1\C[C@H](C)[C@@H](Cl)C1=O; Ea = 287 ± 9 kJ/mol, reaction energy -230 ± 3 kJ/mol
4. C=C1C[C@](C)(O)C=C(O)[C@@H]1Cl; Ea = 337 ± 3 kJ/mol, reaction energy -143 ± 3 kJ/mol